[R][SiH2]Cl with phosphine: calculated barriers against R (electronic energies, gas phase; relative to separate molecules; closed-shell steps only; lowest routes found; from a machine-learned potential, ±0.3 kcal/mol)

R = propynyl: CC#C[SiH2]Cl.P → CC#C[SiH2]P.Cl

barrier, kcal/mol
F[SiH2]Cl.P → Cl.F[SiH2]P: 56.2
COC[SiH2]Cl.P → COC[SiH2]P.Cl: 59.6
P.[SiH3]Cl → Cl.[SiH3]P: 60.2
CC#C[SiH2]Cl.P → CC#C[SiH2]P.Cl: 61.0
Cl[SiH2]Br.P → Cl.P[SiH2]Br: 61.9